Calculated reaction energies (gas phase, no zero-point energy; reactants and products apart; closed-shell steps only; ±0.5 kcal/mol)

Reactant: O=COC1CN1
Product: C1=NC1.O=CO
Reaction energy: 22 kcal/mol

Reactant: O=COC1CN1
Product: O=CCNC=O
Reaction energy: -26 kcal/mol

Reactant: O=COC1CN1
Product: [CH2-]/[NH+]=C/OC=O
Reaction energy: 27 kcal/mol

Reactant: O=COC1CN1
Product: C/N=C/OC=O
Reaction energy: -15 kcal/mol

Reactant: O=COC1CN1
Product: N=CCOC=O
Reaction energy: -15 kcal/mol

Reactant: O=COC1CN1
Product: OC1CN1.[C-]#[O+]
Reaction energy: 9 kcal/mol

Reactant: O=COC1CN1
Product: C1=CN1.O=CO
Reaction energy: 56 kcal/mol

Reactant: O=COC1CN1
Product: C=NCOC=O
Reaction energy: -11 kcal/mol

Reactant: O=COC1CN1
Product: O[C@@H]1O[C@@H]2CN12
Reaction energy: 26 kcal/mol

---

Reactant: C[Si@@H](N)[C@H](Cl)N[C@](O)(F)[SiH3]
Product: C[Si@@](N)(Cl)CN[C@](O)(F)[SiH3]
Reaction energy: -38 kcal/mol

Reactant: C[Si@@H](N)[C@H](Cl)N[C@](O)(F)[SiH3]
Product: C[SiH](N)C=N.Cl.O=C(F)[SiH3]
Reaction energy: 25 kcal/mol

Reactant: C[Si@@H](N)[C@H](Cl)N[C@](O)(F)[SiH3]
Product: C[Si@@H](N)/C=N\[C@](O)(F)[SiH3].Cl
Reaction energy: 20 kcal/mol

---

Reactant: NO[C@@]1(O)OC[C@@H](OO)O1
Product: NO.O=C1OCC(OO)O1
Reaction energy: -1 kcal/mol

Reactant: NO[C@@]1(O)OC[C@@H](OO)O1
Product: NOC(=O)OCC(O)OO
Reaction energy: -8 kcal/mol

Reactant: NO[C@@]1(O)OC[C@@H](OO)O1
Product: NOC(=O)OC(CO)OO
Reaction energy: -6 kcal/mol

---

Reactant: BC(C)=C=N.FC1=C(Br)ON1
Product: C[C@@]1(C#N)[BH2-][O+]2N[C@@H](F)[C@@]21Br
Reaction energy: -55 kcal/mol

---

Reactant: COCCC(C)(F)CO
Product: COC/C=C(/C)CO.F
Reaction energy: 19 kcal/mol

Reactant: COCCC(C)(F)CO
Product: C=C(CO)CCOC.F
Reaction energy: 19 kcal/mol

Reactant: COCCC(C)(F)CO
Product: COCC/C(C)=C\O.F
Reaction energy: 11 kcal/mol

Reactant: COCCC(C)(F)CO
Product: C=CC(C)(F)CO.CO
Reaction energy: 17 kcal/mol

Reactant: COCCC(C)(F)CO
Product: C=O.CCC(C)(F)CO
Reaction energy: 8 kcal/mol

Reactant: COCCC(C)(F)CO
Product: C.CC(F)(CO)CC=O
Reaction energy: -1 kcal/mol

---

Reactant: CBC#CCCO
Product: C=C=CBC.C=O
Reaction energy: 25 kcal/mol

Reactant: CBC#CCCO
Product: C=CC#CBC.O
Reaction energy: 11 kcal/mol

Reactant: CBC#CCCO
Product: C=C=C(BC)CO
Reaction energy: 6 kcal/mol

Reactant: CBC#CCCO
Product: CB/C=C1\CCO1
Reaction energy: -6 kcal/mol

Reactant: CBC#CCCO
Product: CBC1=COCC1
Reaction energy: -22 kcal/mol

Reactant: CBC#CCCO
Product: CBC#CCC=O.[H][H]
Reaction energy: 27 kcal/mol